[R]CC(=O)Cl with hydrogen cyanide: computed barriers against R (gas phase, no zero-point energy; relative to separate molecules; lowest routes found; ±0.5 kcal/mol)

R = silyl: C#N.O=C(Cl)C[SiH3] → O=C(C[SiH3])/N=C\Cl

barrier, kcal/mol
C#N.O=C(Cl)CC(F)(F)F → O=C(CC(F)(F)F)/N=C\Cl: 38
C#N.CC(=O)Cl → CC(=O)/N=C\Cl: 35
C#N.O=C(Cl)C[SiH3] → O=C(C[SiH3])/N=C\Cl: 34
C#N.O=C(Cl)CF → O=C(CF)/N=C\Cl: 37
C#N.O=C(Cl)Cc1cccs1 → O=C(Cc1cccs1)/N=C\Cl: 35
C#N.O=C(Cl)CBr → O=C(CBr)/N=C\Cl: 37